Computed reactions, easiest found (gas phase, electronic energies; products apart; machine-learned potential)

**C=C1OCC(O)(CCC)S1**
- CCCC(=O)COC(C)=S: barrier 40.9 ± 0.7 kcal/mol, ΔE -5.2 ± 0.7 kcal/mol
- C=C(S)OCC(=O)CCC: barrier 46.1 ± 0.7 kcal/mol, ΔE 11.0 ± 0.7 kcal/mol
- CCCC1(O)COC(=S)C1: barrier 71.2 ± 2.1 kcal/mol, ΔE -9.3 ± 0.7 kcal/mol
- C=C1OC/C(=C\CC)S1.O: barrier 73.3 ± 0.7 kcal/mol, ΔE 16.1 ± 0.7 kcal/mol
- C=C(O)OCC(=S)CCC: barrier 81.2 ± 0.7 kcal/mol, ΔE 14.4 ± 0.7 kcal/mol
- C#CSC(O)(CO)CCC: barrier 86.6 ± 0.7 kcal/mol, ΔE 28.3 ± 0.7 kcal/mol


**CC1=C(C#N)SCCO1**
- C=C.CC(=O)C(=S)C#N: barrier 47.8 ± 0.7 kcal/mol, ΔE 35.8 ± 0.7 kcal/mol
- C=C1OCCSC1=C=N: barrier 69.4 ± 0.6 kcal/mol, ΔE 33.9 ± 0.6 kcal/mol
- C=COC(C)C(=S)C#N: barrier 83.4 ± 0.6 kcal/mol, ΔE 27.2 ± 0.6 kcal/mol